Addition, calculated barrier and reaction energy (electronic energies, gas phase; relative to separate molecules; closed-shell steps only; from a machine-learned potential)

(barrier, reaction energy; eV)
C=C1CCPO1.C[C@@H]1N[C@H]1P → C[C@@H]1N[C@H]1P[C@@]1(C)CCPO1: 1.80 ± 0.03, -1.07 ± 0.03
COC=C1CC1.CSCN=S → COC(S/N=C\SC)C1CC1: 0.76 ± 0.09, -2.38 ± 0.09
C=NB(C)CC.N=C(F)C1=CC1 → C=NB(C)CCC1C/C1=C(/N)F: 2.43 ± 0.04, -1.32 ± 0.04
O=NC1=CC1=O.O=NC=C=CF → O=NC1=C([O-])C1/C(C=[N+]=O)=C\F: 0.54 ± 0.09, -1.72 ± 0.09
C=NC1C=NC1.N=CC=O → C=N[C@@H]1C=N[C@@H]1NCC=O: 1.36 ± 0.03, -0.82 ± 0.03
C=CSF.Cc1csc(N)c1 → CC1=CSC(=N)[C@@H]1[C@@H](C)SF: 1.22 ± 0.03, -0.77 ± 0.03